Calculated reactions and barriers (gas phase, no zero-point energy; products apart; from a machine-learned potential, ±0.7 kcal/mol)

CC1(C)CC(C)(F)[N:1](C)N1[SH:2] → CC1(C)CC(C)(F)[NH+:1](C)N1[S-:2] ([1,3] hydrogen shift): broken S2–H3; formed N1–H3; barrier 32.4 kcal/mol   reaction energy 20.9 kcal/mol

CN1N(S)C(C)(C)[CH2:1][C:2]1(C)[F:3] → CN1N(S)C(C)(C)[CH:1]=[C:2]1C.[FH:3] (loss of hydrogen fluoride): broken C1–H4, C2–F3; formed F3–H4; barrier 36.3 kcal/mol   reaction energy 15.9 kcal/mol

CC1(C)C[C:2](F)([CH3:3])[N:1](C)N1S → CC(C)(C[C:2](F)=[CH2:3])N(S)[NH:1]C (rearrangement): broken N1–C2, C3–H4; formed N1–H4; barrier 69.6 kcal/mol   reaction energy 23.1 kcal/mol

CN1C(C)(F)C[C:2](C)([CH3:3])[N:1]1S → CN(C(C)(F)C[C:2](C)=[CH2:3])[NH:1]S (rearrangement): broken N1–C2, C3–H4; formed N1–H4; barrier 69.7 kcal/mol   reaction energy 20.8 kcal/mol

* * *

CC(C)(O)[C:2](C)([O:1]C)[PH2:3] → CC(C)(O)[C:2](C)=[PH:3].C[OH:1] (loss of methanol): broken O1–C2, P3–H4; formed O1–H4; barrier 53.4 kcal/mol   reaction energy 13.6 kcal/mol

CC(C)(O)[C:2](P)([O:1]C)[CH3:3] → CC(C)(O)[C:2](P)=[CH2:3].C[OH:1] (loss of methanol): broken O1–C2, C3–H4; formed O1–H4; barrier 62.4 kcal/mol   reaction energy 16.2 kcal/mol

COC(C)(P)[C:1](C)([CH3:2])[OH:3] → COC(C)(P)[C:1](C)=[CH2:2].[OH2:3] (loss of water): broken C1–O3, C2–H4; formed O3–H4; barrier 69.4 kcal/mol   reaction energy 15.3 kcal/mol

COC(C)(P)[C:1](C)([CH3:2])[OH:3] → COC(C)(P)[C:1](C)=[O:3].[CH4:2] (loss of methane): broken C1–C2, O3–H4; formed C2–H4; barrier 85.2 kcal/mol   reaction energy 6.5 kcal/mol

CO[C:1](C)(P)[C:2](C)(C)[OH:3] → CO[CH:1](C)P.C[C:2](C)=[O:3] (loss of acetone): broken C1–C2, O3–H4; formed C1–H4; barrier 85.7 kcal/mol   reaction energy 10.0 kcal/mol

CC(P)(C(C)(C)[OH:3])[O:2][CH3:1] → CC(P)(C(C)(C)[O:3][CH3:1])[OH:2] (rearrangement): broken C1–O2, O3–H4; formed C1–O3, O2–H4; barrier 85.9 kcal/mol   reaction energy 0.4 kcal/mol

* * *

CO/C(=[CH:1]\N)[CH:2](C)[C:3](=O)[OH:4] → CO/C([CH2:1]N)=[CH:2]/C.O=[C:3]=[O:4] (loss of carbon dioxide): broken C2–C3, O4–H5; formed C1–H5; barrier 34.6 kcal/mol   reaction energy -3.8 kcal/mol

C[O:1]/[C:2](=C\N)[CH:3](C)C(=O)O → C[C:3](C(=O)O)=[C:2]=CN.C[OH:1] (loss of methanol): broken O1–C2, C3–H4; formed O1–H4; barrier 68.0 kcal/mol   reaction energy 28.5 kcal/mol

CO/C(=C\N)[CH:1](C)[C:2](=O)[OH:3] → CO/C(=C\N)[CH2:1]C.O=[C:2]=[O:3] (loss of carbon dioxide): broken C1–C2, O3–H4; formed C1–H4; barrier 74.1 kcal/mol   reaction energy -5.5 kcal/mol

CO/C(=C\N)[CH:1](C)[C:2](=O)[OH:3] → CO/C(=C\N)[C:1](C)=[C:2]=O.[OH2:3] (loss of water): broken C1–H4, C2–O3; formed O3–H4; barrier 77.7 kcal/mol   reaction energy 34.0 kcal/mol